Computed reactions, easiest found (gas phase, no zero-point energy; reactants and products apart; closed-shell steps only)

Start: C#CCCCl.CC(O)C(Br)Br
  CC(O/C=C/CCCl)C(Br)Br   energy change -120 ± 3 kJ/mol   Ea = 228 ± 3 kJ/mol
  C=C(CCCl)OC(C)C(Br)Br   energy change -133 ± 3 kJ/mol   Ea = 234 ± 3 kJ/mol


Start: N[C@@H](F)O[C@@H](N)S
  NC(O)F.NC=S   energy change -1 ± 2 kJ/mol   Ea = 150 ± 2 kJ/mol
  N=CF.NC(O)S   energy change 72 ± 2 kJ/mol   Ea = 237 ± 2 kJ/mol


Start: CCC(S)=C=C=CCl
  CCC(=S)C#CCCl   energy change -39 ± 2 kJ/mol   Ea = 187 ± 2 kJ/mol
  CCC(=S)C=C=CCl   energy change -48 ± 2 kJ/mol   Ea = 188 ± 2 kJ/mol
  CCC1=C(/C=C/Cl)S1   energy change -2 ± 2 kJ/mol   Ea = 222 ± 9 kJ/mol
  C=C.SC#C/C=C/Cl   energy change 86 ± 2 kJ/mol   Ea = 224 ± 2 kJ/mol
  C/C=C(/S)C#CCCl   energy change -34 ± 2 kJ/mol   Ea = 264 ± 2 kJ/mol
  CCC#CC#CCl.S   energy change 119 ± 2 kJ/mol   Ea = 302 ± 2 kJ/mol
  SC1(C#CCCl)CC1   energy change 11 ± 2 kJ/mol   Ea = 313 ± 3 kJ/mol


Start: C=NC(N)O.O/C=N/[SiH3]
  N/C(O)=N\CN([SiH3])CO   energy change -99 ± 3 kJ/mol   Ea = 129 ± 3 kJ/mol


Start: CSCN1CC1.NC(=O)n1cnc(=O)s1
  CSCN(C)Cc1nc(=O)sn1C(N)=O   energy change -143 ± 4 kJ/mol   Ea = 358 ± 4 kJ/mol


Start: C=CN(S)CC.CC(N)CS
  C/C=[N+](/[S-])CC.CC(N)CS   energy change -6 ± 3 kJ/mol   Ea = 95 ± 3 kJ/mol
  CCN(S)CCNC(C)CS   energy change -42 ± 3 kJ/mol   Ea = 251 ± 3 kJ/mol
  CCN(S)CCC(C)(N)CS   energy change -84 ± 3 kJ/mol   Ea = 379 ± 4 kJ/mol


Start: O=C1NC(=S)CO1
  N=C1CS1.O=C=O   energy change 95 ± 2 kJ/mol   Ea = 192 ± 2 kJ/mol
  O=C1N=C(S)CO1   energy change 56 ± 2 kJ/mol   Ea = 193 ± 2 kJ/mol
  OC1=NC(=S)CO1   energy change 78 ± 2 kJ/mol   Ea = 243 ± 2 kJ/mol
  O=c1[nH]c(S)co1   energy change 55 ± 2 kJ/mol   Ea = 277 ± 2 kJ/mol
  O=C=NC(=S)CO   energy change 109 ± 2 kJ/mol   Ea = 389 ± 2 kJ/mol
  O=C1[NH2+]C([S-])=CO1   energy change 215 ± 2 kJ/mol   Ea = 391 ± 2 kJ/mol
  O=CNC(=S)C=O   energy change 97 ± 2 kJ/mol   Ea = 431 ± 2 kJ/mol


Start: C=C1NOCC(CC)=C1C
  CC/C(C=O)=C(\C)C(C)=N   energy change -152 ± 3 kJ/mol   Ea = 196 ± 3 kJ/mol
  C=C1[NH2+]OC=C(CC)[C-]1C   energy change 212 ± 3 kJ/mol   Ea = 261 ± 3 kJ/mol
  CCC12CON1C(C)=C2C   energy change 103 ± 3 kJ/mol   Ea = 399 ± 9 kJ/mol